Computed reactions, easiest found (gas phase, electronic energies; products apart; from a machine-learned potential, ±0.4 kcal/mol)

C=CCO/C=C/OC(C)=O

| product | barrier (kcal/mol) | reaction energy (kcal/mol) |
|---|---|---|
| C=CCC(C=O)OC(C)=O | 27.5 | -21.0 |
| C#COCC=C.CC(=O)O | 68.7 | 33.7 |
| C=C=O.C=CCOCC=O | 70.2 | 31.2 |
| C=CCO/C=C/OC(=C)O | 77.3 | 26.2 |
| C#COC(C)=O.C=CCO | 79.9 | 41.8 |